Computed activation energies (electronic energies, gas phase; relative to separate molecules; closed-shell steps only)

Reactant: CC1=CCCP1.CCN(C)NS
Product: CCN(C)N(S)[C@H]1CCP[C@@H]1C
Barrier: 321 ± 4 kJ/mol


Reactant: CC(F)C(O)=C=S
Product: CC(F)C([O-])=C=[SH+]
Barrier: 192 ± 9 kJ/mol

Reactant: CC(F)C(O)=C=S
Product: C/C=C(\O)C(F)=S
Barrier: 204 ± 2 kJ/mol

Reactant: CC(F)C(O)=C=S
Product: C/C(F)=C(/O)C=S
Barrier: 226 ± 2 kJ/mol

Reactant: CC(F)C(O)=C=S
Product: CC(F)C(=O)C=S
Barrier: 227 ± 9 kJ/mol

Reactant: CC(F)C(O)=C=S
Product: C=CF.OC#CS
Barrier: 272 ± 2 kJ/mol

Reactant: CC(F)C(O)=C=S
Product: C[C@H](F)[C@@H]1OC1=S
Barrier: 274 ± 2 kJ/mol

Reactant: CC(F)C(O)=C=S
Product: CC(F)=C=C=S.O
Barrier: 337 ± 2 kJ/mol


Reactant: OCC[C@H]1CCC=C[C@@H]1[SiH3]
Product: [SiH3]OCCC1CC=CCC1
Barrier: 254 ± 3 kJ/mol

Reactant: OCC[C@H]1CCC=C[C@@H]1[SiH3]
Product: C=C[C@H]1CCC=C[C@@H]1[SiH3].O
Barrier: 299 ± 3 kJ/mol

Reactant: OCC[C@H]1CCC=C[C@@H]1[SiH3]
Product: C=C1CCC=CC1[SiH3].CO
Barrier: 372 ± 9 kJ/mol

Reactant: OCC[C@H]1CCC=C[C@@H]1[SiH3]
Product: C=O.C[C@H]1CCC=C[C@@H]1[SiH3]
Barrier: 386 ± 3 kJ/mol

Reactant: OCC[C@H]1CCC=C[C@@H]1[SiH3]
Product: OC/C=C\CC/C=C\C[SiH3]
Barrier: 460 ± 3 kJ/mol


Reactant: CS[C@H]1CCC=C[C@H]1Br
Product: Br.CSC1C=CC=CC1
Barrier: 182 ± 3 kJ/mol

Reactant: CS[C@H]1CCC=C[C@H]1Br
Product: C=C/C=C/Br.C=CSC
Barrier: 274 ± 3 kJ/mol


Reactant: C=C(C)[C@H]1C=CCC[C@@H]1CC
Product: C=C/C=C/C(=C)C.C=CCC
Barrier: 263 ± 2 kJ/mol


Reactant: Cl[C@H]1C=CCC[C@@H]1Cl
Product: Cl.ClC1C=CC=CC1
Barrier: 193 ± 2 kJ/mol

Reactant: Cl[C@H]1C=CCC[C@@H]1Cl
Product: Cl.ClC1=CC=CCC1
Barrier: 242 ± 2 kJ/mol

Reactant: Cl[C@H]1C=CCC[C@@H]1Cl
Product: ClC(Cl)C1C=CCC1
Barrier: 324 ± 2 kJ/mol

Reactant: Cl[C@H]1C=CCC[C@@H]1Cl
Product: Cl[C@H]1C[C@H]2CC[C@]21Cl
Barrier: 368 ± 9 kJ/mol


Reactant: CC(=O)C(F)(Cl)C(O)=S
Product: C/C(O)=C(\F)Cl.O=C=S
Barrier: 117 ± 3 kJ/mol

Reactant: CC(=O)C(F)(Cl)C(O)=S
Product: C/C(O)=C(/F)Cl.O=C=S
Barrier: 127 ± 3 kJ/mol

Reactant: CC(=O)C(F)(Cl)C(O)=S
Product: CC(=O)C(F)(Cl)C(=O)S
Barrier: 129 ± 3 kJ/mol

Reactant: CC(=O)C(F)(Cl)C(O)=S
Product: C[C@]1(O)SC(=O)[C@]1(F)Cl
Barrier: 143 ± 3 kJ/mol

Reactant: CC(=O)C(F)(Cl)C(O)=S
Product: CC(=O)S/C(O)=C(/F)Cl
Barrier: 195 ± 3 kJ/mol

Reactant: CC(=O)C(F)(Cl)C(O)=S
Product: C=C1O[C@](O)(S)[C@]1(F)Cl
Barrier: 258 ± 3 kJ/mol


Reactant: C=C[C@@H]1C[C@H](Cl)C1
Product: C=CC=C.C=CCl
Barrier: 244 ± 9 kJ/mol

Reactant: C=C[C@@H]1C[C@H](Cl)C1
Product: C=CC1C=CC1.Cl
Barrier: 257 ± 2 kJ/mol


Reactant: O=C[C@H]1[C@H]2[C@@H](Cl)N21
Product: O=C/C=N\C=C\Cl
Barrier: 134 ± 2 kJ/mol

Reactant: O=C[C@H]1[C@H]2[C@@H](Cl)N21
Product: O=C/C=C/N=C\Cl
Barrier: 158 ± 9 kJ/mol

Reactant: O=C[C@H]1[C@H]2[C@@H](Cl)N21
Product: O/C=C1\[C@H]2[C@@H](Cl)N12
Barrier: 314 ± 2 kJ/mol


Reactant: N#C[C@H]1O[C@@H]1Br
Product: N#CC(Br)C=O
Barrier: 174 ± 2 kJ/mol

Reactant: N#C[C@H]1O[C@@H]1Br
Product: N#CC(=O)CBr
Barrier: 260 ± 9 kJ/mol

Reactant: N#C[C@H]1O[C@@H]1Br
Product: N#C/C(Br)=C/O
Barrier: 283 ± 2 kJ/mol


Reactant: CC(=O)C[C@H]1C=CCC[C@H]1B(O)O
Product: CC(=O)C[C@@H]1[C@H]2CCC[C@@H]1OB2O
Barrier: 272 ± 4 kJ/mol

Reactant: CC(=O)C[C@H]1C=CCC[C@H]1B(O)O
Product: CC(=O)OB(O)[C@@H]1CCC=C[C@@H]1C
Barrier: 338 ± 4 kJ/mol

Reactant: CC(=O)C[C@H]1C=CCC[C@H]1B(O)O
Product: C=C/C=C(/CC(C)=O)C(C)B(O)O
Barrier: 405 ± 9 kJ/mol


Reactant: OC1CC=CCC1
Product: C=CCCCC=O
Barrier: 251 ± 1 kJ/mol

Reactant: OC1CC=CCC1
Product: C1=CCCC=C1.O
Barrier: 294 ± 1 kJ/mol

Reactant: OC1CC=CCC1
Product: C1=CCC=CC1.O
Barrier: 303 ± 1 kJ/mol

Reactant: OC1CC=CCC1
Product: C1C[C@@H]2CC[C@H]1O2
Barrier: 320 ± 1 kJ/mol

Reactant: OC1CC=CCC1
Product: C1C[C@H]2C[C@@H](C1)O2
Barrier: 331 ± 1 kJ/mol

Reactant: OC1CC=CCC1
Product: C/C=C\CCC=O
Barrier: 372 ± 1 kJ/mol

Reactant: OC1CC=CCC1
Product: CC/C=C\CC=O
Barrier: 375 ± 1 kJ/mol